Loss of ammonia: 6 computed examples (electronic energies, gas phase; products apart; closed-shell steps only; ±0.6 kcal/mol)

(reaction energy; kcal/mol)
C=CC(C)(N)C(=C)N>>C=CC(=C)C(=C)N.N  13.8
CBCN(N)CSC(C)N>>CB/C=N/CSC(C)N.N  -11.5
C[C@@H](C(O)=S)[C@H](N)O>>CC(C=O)C(O)=S.N  12.5
CCO[C@@](C)(F)[C@@](C)(N)O>>CCOC(C)(F)C(C)=O.N  10.6
CC(=O)SC(C)(N)O>>CC(=O)SC(C)=O.N  9.9
NPC(N)=O>>N.NP=C=O  31.0